[R]C1=CC(=O)C=CC1=O with ozone (addition): calculated barriers against R (gas phase, electronic energies; relative to separate molecules; lowest routes found; machine-learned potential)

R = 4-pyridyl: O=C1C=CC(=O)C(c2ccncc2)=C1.O=[O+][O-] → O=C1C=C(c2ccncc2)C(=O)C=C1OOO

| R | barrier (kcal/mol) | reaction energy (kcal/mol) |
|---|---|---|
| isopropyl | 36.5 ± 2.1 | -46.9 ± 0.6 |
| 4-pyridyl | 36.2 ± 2.4 | -46.3 ± 1.2 |
| ethynyl | 35.9 ± 2.1 | -46.3 ± 0.5 |
| difluoromethyl | 36.4 ± 2.3 | -45.8 ± 1.0 |
| tert-butyl | 35.5 ± 2.1 | -44.8 ± 0.6 |
| 2-hydroxyethyl | 36.5 ± 2.1 | -45.8 ± 0.6 |